Easiest reactions found, calculated (gas phase, electronic energies; reactants and products apart; closed-shell steps only; from a machine-learned potential)

CCC(Br)Br.NSN=S
→ CC(N=S)C(Br)Br.NS: ΔE 16.4 ± 0.6 kcal/mol; Ea = 59.8 ± 2.1 kcal/mol